Calculated relative energies of isomers, kcal/mol (electronic energies, gas phase; best shapes found)

| isomer | energy |
|---|---|
| CO[C@]1(C)C[C@H]2CN[C@]1(C)O2 | 0.0 |
| C=N[C@]1(C)OCC[C@@]1(C)OC | 11.7 ± 0.8 |
| C=C(CCO/C(C)=N\C)OC | 19.7 ± 0.8 |
| C=C[C@@](C)(OC)[C@@](C)(O)N=C | 24.0 ± 0.8 |
| C=NC(=C)C(C)(CCO)OC | 28.1 ± 0.8 |
| C#[N+][C-](C)C(C)(CCO)OC | 50.6 ± 0.8 |

---

| isomer | energy |
|---|---|
| CC(F)OC(=O)N(C)N | 0.0 |
| CN(N)C(=O)OCCF | 9.5 ± 0.6 |
| CN(N)C1(F)OCCO1 | 21.8 ± 0.7 |
| CN(N)[C@]1(O)O[C@@H]1CF | 46.5 ± 0.6 |

---

| isomer | energy |
|---|---|
| C=C1CCCCC1(C)C | 0.0 |
| CC(C)=C1CCC(C)C1 | 1.6 ± 0.4 |
| CC1=C(C)CCCCC1 | 3.4 ± 0.4 |
| C=CCCC(C)=C(C)C | 21.5 ± 0.4 |
| C=CCC(C)(C)C(=C)C | 21.7 ± 0.4 |

---

| isomer | energy |
|---|---|
| C[C@]1(CN)CS[C@@H](N)O1 | 0.0 |
| CC(O)(CN)CSC=N | 7.9 ± 0.6 |
| CC1(CN)CSCNO1 | 37.3 ± 0.6 |
| C=NOC(C)(CN)CS | 42.9 ± 0.7 |
| CC1(CN)CSC[NH+]1[O-] | 46.9 ± 0.6 |
| C/C(=C/SCNO)CN | 51.6 ± 0.6 |
| C=C(CN)CSCNO | 56.0 ± 0.6 |

---

| isomer | energy |
|---|---|
| CC(C=O)CBr | 0.0 |
| C=CC(Br)OC | 19.3 ± 0.4 |
| CO/C=C\CBr | 19.4 ± 0.4 |

---

| isomer | energy |
|---|---|
| C/N=C(\F)C1CC=NC1(C)C | 0.0 |
| C/N=C(\F)[C@H]1CC=NC[C@@H]1C | 3.8 ± 0.8 |
| C=C(C)C(CC=N)/C(F)=N/C | 20.4 ± 0.8 |
| C=C(C)C(/C=C/N)/C(F)=N/C | 21.7 ± 0.8 |
| C=C1C[C@](F)(NC)[C@@H]1CC=N | 32.6 ± 0.8 |

---

| isomer | energy |
|---|---|
| C[C@]1(O)C(=O)N[C@@H]1S | 0.0 |
| C=C(O)C(=O)C(N)S | 4.2 ± 0.6 |
| [NH3+]C([S-])C(=O)CC=O | 17.1 ± 0.6 |
| N[C@@H]1S[C@@]2(O)C[C@@]12O | 30.3 ± 0.6 |
| N[C@H](S)[C@]1(O)CC1=O | 36.4 ± 0.6 |
| [NH3+][C@H]([S-])[C@]1(O)CC1=O | 54.8 ± 0.6 |

---

| isomer | energy |
|---|---|
| O=C(CF)C1N=N1 | 0.0 |
| O=C=CN/N=C/F | 6.1 ± 0.5 |
| O=C(F)[C@@H]1[C@@H]2NN21 | 13.8 ± 0.5 |
| O=C1[C@H](F)N2N[C@@H]12 | 15.0 ± 0.5 |
| O=CC1[N-]/[N+]1=C/F | 38.6 ± 0.5 |

---

| isomer | energy |
|---|---|
| C/C=C1\C(=O)CC1Cl | 0.0 |
| CC=C=C1CC(Cl)O1 | 32.8 ± 0.6 |
| C=CC#COC(C)Cl | 39.3 ± 0.6 |

---

| isomer | energy |
|---|---|
| CC[C@H]1[C@H](N)C=C(C)[C@H]1O | 0.0 |
| CCCC(N)/C=C(/C)C=O | 9.7 ± 0.7 |
| C/C=C/[C@@H](N)[C@@H](C=O)CC | 10.8 ± 0.7 |
| C=C(C)[C@@H](O)[C@H](C=N)CC | 15.4 ± 0.7 |